Easiest reactions found, calculated (gas phase, electronic energies; reactants and products apart; closed-shell steps only; machine-learned potential)

Reactions of C=C=C=NC/N=C/O

| product | barrier (kJ/mol) | reaction energy (kJ/mol) | kind |
|---|---|---|---|
| C=NC(O)C(=C)C#N | 64 ± 2 | -137 ± 2 | [3,3] sigmatropic shift |
| C=C[C]/N=C\N=C\O | 201 ± 3 | 11 ± 2 | [1,4] hydrogen shift |
| C=C=CN=C.N#CO | 248 ± 2 | 64 ± 2 |  |

---

Reactions of C[S+]1CC1

| product | barrier (kJ/mol) | reaction energy (kJ/mol) | kind |
|---|---|---|---|
| C/C=[S+]\C | 213 ± 8 | -3 ± 1 |  |
| C=[S+]CC | 245 ± 2 | 35 ± 1 |  |

---

Reactions of C=C1CSSN1.OC1OC1(Cl)Cl

| product | barrier (kJ/mol) | reaction energy (kJ/mol) | kind |
|---|---|---|---|
| CC1=NSSC1.O=C(Cl)C(O)Cl | 58 ± 4 | -186 ± 4 |  |

---

Reactions of O=C(Cl)C1=CO[C@H]2C[C@@H]12

| product | barrier (kJ/mol) | reaction energy (kJ/mol) | kind |
|---|---|---|---|
| C=C/C=C(\C=O)C(=O)Cl | 184 ± 3 | -22 ± 3 |  |
| O=C(Cl)C1=CC=COC1 | 187 ± 3 | -49 ± 3 |  |
| Cc1cc(C(=O)Cl)co1 | 242 ± 9 | -116 ± 3 |  |
| O=CC(C(=O)Cl)C1C=C1 | 382 ± 3 | 143 ± 3 |  |
| C=C1C=C(C(=O)Cl)CO1 | 387 ± 9 | -44 ± 3 |  |

---

Reactions of O=C1CNSN1.O=CP(Cl)#[N+][S-]

| product | barrier (kJ/mol) | reaction energy (kJ/mol) | kind |
|---|---|---|---|
| OC(OC1=NSNC1)P(Cl)#[N+][S-] | 26 ± 9 | -52 ± 9 | addition |
| O=CP(Cl)N1SNCC(=O)NS1 | 54 ± 9 | -155 ± 9 |  |
| O=CP(Cl)NSN1SNCC1=O | 91 ± 9 | -158 ± 9 | addition |
| O=CP(Cl)NSOC1=CNSN1 | 107 ± 9 | -31 ± 9 | addition |
| OC(OC1=CNSN1)P(Cl)#[N+][S-] | 144 ± 9 | 44 ± 9 | addition |

---

Reactions of NC(S)CCO

| product | barrier (kJ/mol) | reaction energy (kJ/mol) | kind |
|---|---|---|---|
| [NH3+]C([S-])CCO | 144 ± 2 | 75 ± 2 | [1,3] hydrogen shift |
| N=CCCO.S | 182 ± 2 | 66 ± 2 | loss of hydrogen sulfide |
| N/C=C/CO.S | 216 ± 2 | 84 ± 2 | loss of hydrogen sulfide |
| C=CC(N)S.O | 308 ± 2 | 65 ± 2 | loss of water |
| NC(CO)CS | 338 ± 2 | 0 ± 2 |  |

---

Reactions of C=CCC(F)(CN)CBr

| product | barrier (kJ/mol) | reaction energy (kJ/mol) | kind |
|---|---|---|---|
| C[C@H]1C[C@](F)(CBr)CN1 | 252 ± 3 | -50 ± 3 |  |
| C=C/C=C(/CN)CBr.F | 258 ± 3 | 52 ± 3 | loss of hydrogen fluoride |
| C=CC/C(=C\Br)CN.F | 259 ± 3 | 76 ± 3 | loss of hydrogen fluoride |
| C[C@H]1C[C@](F)(CBr)[CH-][NH2+]1 | 263 ± 3 | 156 ± 3 |  |
| FC1(CBr)CCCNC1 | 264 ± 3 | -60 ± 3 |  |
| C=CC/C(=C\N)CBr.F | 264 ± 3 | 41 ± 3 | loss of hydrogen fluoride |
| C=CC.NC/C(F)=C/Br | 296 ± 3 | 125 ± 3 | loss of propene |
| C=CCC(F)CBr.C=N | 466 ± 3 | 110 ± 3 |  |

---

Reactions of CC(C=N)C(=C=O)CCl

| product | barrier (kJ/mol) | reaction energy (kJ/mol) | kind |
|---|---|---|---|
| C=C(C(=O)Cl)C(C)C=N | 155 ± 3 | -43 ± 3 | [1,3] shift of a group |
| C#N.C/C=C(/C=O)CCl | 219 ± 3 | 19 ± 3 | loss of hydrogen cyanide |
| C#N.C/C=C(\C=O)CCl | 221 ± 3 | 28 ± 3 | loss of hydrogen cyanide |
| C[C@H]1C=NC(=O)[C@H]1CCl | 248 ± 3 | -110 ± 3 |  |
| C=CC=N.OC#CCCl | 288 ± 3 | 230 ± 3 |  |